Easiest calculated reactions found for CO[N+](=O)[O-], by partner (gas phase, electronic energies; relative to separate molecules; products apart, ions in contact; closed-shell steps only; from a machine-learned potential, ±2 kJ/mol)

- formaldehyde oxide → CO[N+]1([O-])OCOO1 (barrier 36 kJ/mol, reaction energy -31 kJ/mol)
- trimethylphosphine → CO[P+](C)(C)C.O=N[O-] (barrier 98 kJ/mol, reaction energy -167 kJ/mol)
- hydroxyborane → BOC.O=[N+]([O-])O (barrier 105 kJ/mol, reaction energy 15 kJ/mol)
- phosphine → CON1O[PH3]O1 (barrier 129 kJ/mol, reaction energy -14 kJ/mol)
- methyl hydroperoxide → CO.COO[N+](=O)[O-] (barrier 151 kJ/mol, reaction energy -1 kJ/mol)
- pyrrole → CON1O[C@@H]2C=CN[C@@H]2O1 (barrier 156 kJ/mol, reaction energy 43 kJ/mol)
- methylamine → CN[N+](=O)[O-].CO (barrier 156 kJ/mol, reaction energy -60 kJ/mol)
- hydrogen fluoride → CO.O=[N+]([O-])F (barrier 161 kJ/mol, reaction energy 76 kJ/mol)
- hydrazoic acid → CO[N+]([O-])(O)N=[N+]=[N-] (barrier 181 kJ/mol, reaction energy 139 kJ/mol)
- hydrogen cyanide → CON1OC=NO1 (barrier 190 kJ/mol, reaction energy 106 kJ/mol)